Substituent effects on [R]NC(=S)NCl ([1,3] hydrogen shift), calculated (gas phase, electronic energies; lowest routes found; machine-learned potential, ±0.02 eV)

R = ethyl: CCNC(=S)NCl → CC/N=C(/S)NCl

R,barrier relative to R = H / eV,reaction energy / eV
carbamoyl,-0.14,0.55
4-chlorophenyl,-0.14,0.50
4-methylphenyl,-0.12,0.51
H,0.00,0.62
chloromethyl,0.08,0.81
ethyl,0.18,0.89
(R = H: 1.76 eV)